Easiest reactions found, calculated (electronic energies, gas phase; products apart; closed-shell steps only; from a machine-learned potential, ±3 kJ/mol)

CC[C@H]1[C@@H](F)[C@@H]1SC(=O)F

| product | barrier (kJ/mol) | reaction energy (kJ/mol) |
|---|---|---|
| CCC1=CC1F.OC(F)=S | 277 | 198 |
| CCC1C=C1F.OC(F)=S | 328 | 260 |
| CCC1[C@@H](F)[C@@H]1F.O=C=S | 346 | 25 |